Calculated reaction path (gas phase, electronic energies; machine-learned potential, ±0.6 kcal/mol)

CCONC#N → CC=O.N=C=N (loss of acetaldehyde)

12
reactant, positions in Å
C -1.4 -0.6 -0.8
C -0.1 0.2 -0.9
O 0.3 1.0 0.2
N 0.6 0.2 1.3
C 1.9 0.2 1.5
N 3.1 0.1 1.6
H -1.6 -1.2 -1.6
H -1.3 -1.3 0.1
H -2.2 0.1 -0.6
H -0.1 0.9 -1.8
H 0.8 -0.5 -1.1
H 0.1 0.5 2.1

12
transition state, 32 kcal/mol above the reactant
C -1.1 -1.0 -0.8
C -0.2 0.3 -0.7
O -0.5 1.1 0.3
N 0.5 0.8 1.9
C 1.5 0.2 1.4
N 2.1 -0.5 0.6
H -0.7 -1.6 -1.6
H -1.1 -1.5 0.1
H -2.1 -0.7 -1.1
H 0.1 0.8 -1.6
H 0.9 -0.1 -0.4
H 0.7 1.8 2.0

12
product, -37 kcal/mol relative to the reactant
C -1.1 -0.3 -1.0
C -1.0 1.2 -0.9
O -0.7 1.8 0.0
N 0.9 0.3 2.1
C 1.6 -0.5 1.5
N 2.5 -1.2 1.0
H -0.4 -0.7 -1.7
H -1.0 -0.7 -0.0
H -2.1 -0.6 -1.4
H -1.2 1.7 -1.9
H 2.3 -2.1 0.7
H 0.3 0.9 1.5

Bond lengths, start to saddle to product (Å; atoms in order): C2–H11 1.09, 1.21, 4.96; O3–N4 1.42, 1.97, 2.99; N6–H11 3.66, 1.55, 1.01


CN(O)[C@](C)(OO)[C@](C)(N)O → CC(=O)C(C)(OO)N(C)O.N (loss of ammonia)

25
reactant, positions in Å
C 1.5 -0.9 1.9
N 1.2 0.3 1.0
O 0.7 1.3 1.8
C 0.5 0.1 -0.2
C 0.8 -1.2 -0.8
O 0.8 1.2 -1.1
O 2.2 1.0 -1.5
C -1.1 0.4 -0.1
C -1.9 -0.2 -1.2
N -1.4 1.7 0.1
O -1.4 -0.3 1.1
H 0.5 -1.3 2.2
H 2.1 -0.5 2.7
H 2.0 -1.6 1.3
H -0.1 0.9 2.2
H 1.9 -1.4 -0.8
H 0.4 -1.3 -1.9
H 0.3 -2.0 -0.3
H 2.1 0.9 -2.5
H -1.5 0.2 -2.2
H -2.9 0.1 -1.1
H -1.8 -1.3 -1.3
H -1.6 2.2 -0.8
H -0.7 2.3 0.5
H -2.3 -0.0 1.3

25
transition state, 33 kcal/mol above the reactant
C 1.4 -1.0 1.8
N 1.2 0.2 1.0
O 0.6 1.2 1.9
C 0.5 0.1 -0.2
C 0.9 -1.2 -0.9
O 0.8 1.2 -1.0
O 2.2 1.2 -1.4
C -1.1 0.2 -0.0
C -1.8 -0.3 -1.2
N -1.5 1.7 0.2
O -1.5 -0.2 1.2
H 0.5 -1.5 2.1
H 2.0 -0.7 2.7
H 2.0 -1.7 1.3
H -0.2 0.7 2.1
H 2.0 -1.3 -0.9
H 0.5 -1.2 -1.9
H 0.4 -2.1 -0.4
H 2.1 1.1 -2.4
H -1.5 0.1 -2.2
H -2.9 -0.1 -1.1
H -1.8 -1.4 -1.3
H -2.0 2.1 -0.6
H -0.7 2.2 0.5
H -2.0 1.0 1.1

25
product, 2 kcal/mol relative to the reactant
C 1.5 -1.0 2.0
N 1.2 0.0 1.0
O 0.4 1.0 1.7
C 0.4 -0.4 -0.2
C 1.0 -1.7 -0.7
O 0.5 0.7 -1.1
O 1.9 0.8 -1.5
C -1.1 -0.6 0.0
C -2.0 -0.4 -1.1
N -1.5 2.9 -0.1
O -1.5 -0.9 1.1
H 0.6 -1.5 2.4
H 2.1 -0.5 2.8
H 2.2 -1.7 1.5
H -0.4 0.6 2.0
H 2.1 -1.6 -0.8
H 0.6 -1.9 -1.7
H 0.7 -2.5 -0.1
H 1.8 0.7 -2.5
H -2.1 0.7 -1.2
H -2.9 -0.9 -0.9
H -1.6 -0.8 -2.1
H -1.3 3.5 -0.9
H -0.6 2.5 0.2
H -1.9 3.4 0.6

Bond lengths, start to saddle to product (Å; atoms in order): C8–N10 1.45, 1.53, 3.50; O11–H25 0.96, 1.35, 4.42; N10–H25 2.34, 1.22, 1.01